Computed reactions and their energies (electronic energies, gas phase; reactants and products apart; closed-shell steps only)

Start: C[C@H]1NC2=C1[C@@H](F)N2

| product | reaction energy (kcal/mol) |
|---|---|
| CC1NC(=N)/C1=C/F | -60.6 ± 0.6 |
| C/C=C1/C(=N)NC1F | -67.5 ± 0.6 |
| C/C=C1\C(=N)NC1F | -67.2 ± 0.6 |


Start: CC1(C=N)C=N1.FC1C=NCO1

| product | reaction energy (kcal/mol) |
|---|---|
| C[C@]1(C=N)N[C@H]1[C@@H]1N=CO[C@@H]1F | -36.2 ± 0.8 |


Start: O/N=C1\[BH2-][SH+]C12CC2

| product | reaction energy (kcal/mol) |
|---|---|
| CCC1=[S+][BH2-]/C1=N\O | -18.7 ± 0.6 |
| BSC1(/C=N/O)CC1 | -18.8 ± 0.6 |


Start: C=C[C@H]1[C@H](F)CC[C@@H]1OC

| product | reaction energy (kcal/mol) |
|---|---|
| C=CC1=CCCC1F.CO | 10.1 ± 0.7 |
| C=C[C@@H](F)[C@H](C=C)COC | 18.0 ± 0.7 |


Start: C#CC1=C=C(F)CNS1

| product | reaction energy (kcal/mol) |
|---|---|
| C#CC#CC(=C)F.N=S | 34.5 ± 2.1 |
| C#CC(=S)C#CF.C=N | 35.7 ± 0.7 |
| C#CC#CC(F)CN=S | 15.3 ± 2.1 |


Start: C/C=C/N(C)C(=O)Cl

| product | reaction energy (kcal/mol) |
|---|---|
| C/C=C/Cl.CN=C=O | 17.7 ± 0.6 |
| C=N/C=C/C.Cl.[C-]#[O+] | 33.3 ± 0.6 |
| C[C@H]1O[C@@]2(Cl)[C@@H]1N2C | 56.1 ± 0.6 |
| C#CC.C/N=C(\O)Cl | 52.4 ± 0.6 |
| CC(C)/C=N\C(=O)Cl | 0.4 ± 0.6 |
| C/[C-]=C/[NH+](C)C(=O)Cl | 85.9 ± 0.6 |


Start: CCN1OCC1(CCl)OC

| product | reaction energy (kcal/mol) |
|---|---|
| C=O.CC/N=C(/CCl)OC | -27.3 ± 0.7 |
| C=O.CC/N=C(\CCl)OC | -30.8 ± 0.7 |
| CCN1CC(Cl)(OC)CO1 | -16.2 ± 0.7 |
| COC1(CCl)COCN1C | -40.9 ± 0.7 |


Start: C=CSN.OC1=C([SiH3])C1

| product | reaction energy (kcal/mol) |
|---|---|
| C[C@H](SN)[C@]1([SiH3])CC1=O | -41.3 ± 0.6 |
| C[C@H](SN)[C@]1([SiH3])C=C1O | -22.9 ± 0.6 |
| C=CSN.CC([SiH3])=C=O | -41.6 ± 0.6 |